Ring opening, calculated barrier and reaction energy (gas phase, electronic energies; from a machine-learned potential)

(barrier, reaction energy; kcal/mol)
C[C@@H]1C[C@@H]2N(C)N12 → CC1CC=[N+](C)[N-]1: 34.9 ± 2.1, -16.3 ± 0.5
Br/C=C\C1CO1 → C=[O+][CH-]/C=C\Br: 53.7 ± 2.0, +35.9 ± 0.5
CC1C=C(CCl)O1 → C/C=C/C(=O)CCl: 25.5 ± 0.5, -25.1 ± 0.5
CC[C@@H]1C=C(CS)[C@H]1C → C/C=C(\C=C/CC)CS: 44.4 ± 0.7, -6.7 ± 0.6
CC(C)(S)C1(C)OP1 → C/C(=[PH+]\[O-])C(C)(C)S: 43.0 ± 2.1, -3.2 ± 0.6
C1CC(C2CN2)=N1 → C=[NH+][CH-]C1=NCC1: 40.7 ± 0.5, +10.0 ± 0.5